Lowest calculated barriers found (electronic energies, gas phase; products apart; closed-shell steps only; machine-learned potential)

# CC1CCN=C(C=S)O1

| product | reaction energy (kJ/mol) | barrier (kJ/mol) | kind |
|---|---|---|---|
| C=CC.C=NC(=O)C=S | +159 ± 3 | 221 ± 3 | retro-[4+2] cycloaddition |
| C=CCCNC(=O)C=S | +5 ± 3 | 249 ± 3 |  |
| C=CCC/N=C(\O)C=S | +75 ± 3 | 265 ± 3 |  |
| C/C=C\C/N=C(\O)C=S | +74 ± 3 | 323 ± 3 |  |
| CC(=O)CC/N=C/C=S | +31 ± 3 | 355 ± 3 |  |

* * *

# CO/C(C)=C(\OC)OCN=O

| product | reaction energy (kJ/mol) | barrier (kJ/mol) | kind |
|---|---|---|---|
| CO/C(C)=C(\OC)O/C=N/O | -76 ± 3 | 252 ± 3 | [1,3] hydrogen shift |

* * *

# CC[C@H]1O[C@]1(C)CO

| product | reaction energy (kJ/mol) | barrier (kJ/mol) | kind |
|---|---|---|---|
| CCC(=O)C(C)CO | -94 ± 1 | 229 ± 1 |  |
| C/C=C/C(C)(O)CO | -38 ± 1 | 250 ± 1 |  |
| C=C(CO)C(O)CC | -19 ± 1 | 259 ± 1 |  |
| CCC(O)/C(C)=C/O | -42 ± 1 | 264 ± 1 |  |
| CCC(O)/C(C)=C\O | -52 ± 1 | 275 ± 1 |  |
| C/C=C\O.CCC=O | +22 ± 1 | 296 ± 1 |  |
| C/C=C\C(C)(O)CO | -24 ± 1 | 297 ± 1 |  |
| C=O.CC[C@H]1O[C@H]1C | +101 ± 1 | 392 ± 1 | loss of formaldehyde |